Lowest calculated barriers found (electronic energies, gas phase; products apart; closed-shell steps only; machine-learned potential)

Start: NCC(N)/C=C\O
* N.NC/C=C\C=O, activation energy 32.9 ± 0.5 kcal/mol; energy change 13.5 ± 0.5 kcal/mol
* CN.N/C=C/C=O, activation energy 58.9 ± 0.5 kcal/mol; energy change 12.2 ± 0.5 kcal/mol
* C=N.N/C=C/CO, activation energy 63.6 ± 0.5 kcal/mol; energy change 28.6 ± 0.5 kcal/mol
* NCC(N)CC=O, activation energy 69.8 ± 0.5 kcal/mol; energy change -4.0 ± 0.5 kcal/mol
* NCC([NH3+])/[C-]=C\O, activation energy 71.6 ± 0.5 kcal/mol; energy change 66.9 ± 0.5 kcal/mol
* N[CH-]C([NH3+])/C=C\O, activation energy 77.7 ± 0.5 kcal/mol; energy change 70.4 ± 0.5 kcal/mol
* N[C@H]1CN[C@@H]1CO, activation energy 88.0 ± 0.5 kcal/mol; energy change 14.9 ± 0.5 kcal/mol

---

Start: OCC1=CCCO1
* O=C(CO)C1CC1, activation energy 55.7 ± 0.3 kcal/mol; energy change -1.2 ± 0.3 kcal/mol
* C1COC2(C1)CO2, activation energy 60.7 ± 0.3 kcal/mol; energy change 8.6 ± 0.3 kcal/mol
* C/C=C\C(=O)CO, activation energy 65.1 ± 0.3 kcal/mol; energy change -5.7 ± 0.3 kcal/mol
* OCC1=C[CH-]C[OH+]1, activation energy 85.0 ± 0.3 kcal/mol; energy change 70.6 ± 0.3 kcal/mol
* C=C1C=CCO1.O, activation energy 89.7 ± 0.3 kcal/mol; energy change 6.5 ± 0.3 kcal/mol

---

Start: C/C=C(Br)/C=N\C#N
* CC1N=C=NC=C1Br, activation energy 43.7 ± 0.6 kcal/mol; energy change 29.1 ± 0.6 kcal/mol
* CC1=C(Br)C=NC1=N, activation energy 67.6 ± 0.6 kcal/mol; energy change -14.3 ± 0.6 kcal/mol
* C=C(Br)/C(C)=N\C#N, activation energy 103.8 ± 2.1 kcal/mol; energy change -1.5 ± 0.6 kcal/mol